Computed reactions and their energies (electronic energies, gas phase; products apart; from a machine-learned potential, ±0.8 kcal/mol)

product, reaction energy (kcal/mol)

**C=CC(O/C=C/N)OC(F)(F)F**
N/C=C/O/C=C/CF.O=C(F)F	12.8
C/C=C/OC(F)(F)F.NC=C=O	13.1
C=CC(OCC=N)OC(F)(F)F	-2.0
C[C@H]1C(N)=CO[C@@H]1OC(F)(F)F	-24.6